Lowest calculated barriers found (gas phase, electronic energies; relative to separate molecules; products apart, ions in contact; closed-shell steps only; from a machine-learned potential)

CC(=O)CCN(C#[O+])[B-](F)(F)F

| product | reaction energy (kJ/mol) | barrier (kJ/mol) |
|---|---|---|
| CC(=O)CCN(B(F)F)C(=O)F | 17 ± 4 | 85 ± 4 |
| C=C(C)OC(=O)[N+](=C)[B-](F)(F)F | 62 ± 4 | 162 ± 4 |
| CC1CC=[N+]([B-](F)(F)F)C(=O)O1 | -19 ± 4 | 208 ± 4 |
| CC1=CC[NH+]([B-](F)(F)F)C(=O)O1 | -20 ± 4 | 219 ± 4 |
| C=C(O)CCN(C#[O+])[B-](F)(F)F | 47 ± 4 | 293 ± 4 |

---

COC(C#N)C=C1C=C[N-]C=C1

| product | reaction energy (kJ/mol) | barrier (kJ/mol) |
|---|---|---|
| N#C/C=C\c1ccncc1.[CH2-]O | 131 ± 9 | 334 ± 4 |

---

C=CC(C)C=O.N#CC12[CH-][S+]1N2

| product | reaction energy (kJ/mol) | barrier (kJ/mol) |
|---|---|---|
| C/C(C=O)=C\CC1(C#N)CSN1 | -111 ± 4 | 122 ± 4 |
| C/C(C=O)=C\CC(=N)C1=CSN1 | -68 ± 4 | 135 ± 4 |
| CC(C=O)C(C)N1[S+]2[CH-]C12C#N | -97 ± 4 | 212 ± 4 |

---

C[C@H]1[C@H](C)C1(N)Cl

| product | reaction energy (kJ/mol) | barrier (kJ/mol) |
|---|---|---|
| C[C@@H]1C(=N)[C@H]1C.Cl | 118 ± 2 | 153 ± 2 |
| C/C=C(/N)C(C)Cl | -35 ± 2 | 183 ± 2 |
| C[C-]1[C@H](C)[C@@]1([NH3+])Cl | 303 ± 2 | 322 ± 2 |

---

C=C(N)C(=C)NOCO

| product | reaction energy (kJ/mol) | barrier (kJ/mol) |
|---|---|---|
| NC1=C(NOCO)CC1 | 38 ± 3 | 192 ± 3 |
| C=C([NH-])/C(C)=[NH+]/OCO | 165 ± 3 | 219 ± 3 |
| C=C(N)C(=C)NO.C=O | 79 ± 3 | 222 ± 3 |
| C=C(N)/C(C)=N\OCO | -40 ± 3 | 229 ± 3 |

---

CCC(C)C#CF

| product | reaction energy (kJ/mol) | barrier (kJ/mol) |
|---|---|---|
| C=C.CC=C=CF | 57 ± 2 | 217 ± 2 |
| CCC1C/C1=C/F | -46 ± 2 | 324 ± 9 |
| C#CF.C/C=C/C | 108 ± 2 | 426 ± 2 |